Isomers, calculated energies in kcal/mol (gas phase, no zero-point energy; best shapes found)

CC(CO)C(=O)O < COC(=O)CCO < CO/C(O)=C/CO
0.0, 10.6 ± 0.3, 37.3 ± 0.3

C1=NC=C2CN3COC12C3 < C[N+]1=COc2c[n-]cc2C1 < CN1COC2=C=NC=C2C1
0.0, 3.3 ± 2.1, 56.7 ± 2.1

COc1ccoc1SC < COC1=CCOC12CS2 < CO/C=C\C(=C=S)OC
0.0, 8.8 ± 0.6, 37.3 ± 0.6

N=CCC(=N)N < NC1=NNCC1 < N=C1CCNN1 < N#CCCNN < NC1=CCNN1 < NC12CCN1N2
0.0, 11.2 ± 0.4, 17.5 ± 0.4, 20.9 ± 0.4, 25.5 ± 0.4, 50.9 ± 0.4

C[C@@H](C=O)[C@@H](N)C(Cl)(Cl)Cl < NC(/C=C/CO)C(Cl)(Cl)Cl < N[C@H]([C@H]1C[C@@H]1O)C(Cl)(Cl)Cl
0.0, 10.8 ± 0.7, 15.0 ± 0.7

CCn1nc(C)sc1=N < CCN/N=C(/C)SC#N < CC/N=N/C1(C)SC1=N
0.0, 24.6 ± 0.7, 43.2 ± 0.7